Computed reactions and their energies (gas phase, no zero-point energy; relative to separate molecules; products apart, ions in contact; ±3 kJ/mol)

Reactions of BC.OCc1ccc[nH]1
* CBC1(CO)CC=CN1, ΔE -31 kJ/mol  (addition)
* CBC1(CO)C=CCN1, ΔE -24 kJ/mol  (addition)

Reactions of CS(=O)c1ccc[nH]1.P
* CS(=O)C1(P)C=CCN1, ΔE 10 kJ/mol  (addition)
* CS(=O)C1=CC(P)CN1, ΔE 5 kJ/mol  (addition)
* C[S+](O)[C-]1NC=CC1P, ΔE 118 kJ/mol  (addition)
* CSc1ccc[nH]1.O=[PH3], ΔE -119 kJ/mol  (substitution at oxygen)
* C[SH+]c1ccc[nH]1.[O-]P, ΔE 52 kJ/mol